Computed reactions and their energies (gas phase, electronic energies; products apart; machine-learned potential, ±0.8 kcal/mol)

# Cl[SiH2][C@]12CCC[C@H]1CSCO2
* Cl[Si@@H]1OCSC[C@@H]2CCC[C@@H]21, reaction energy -45 kcal/mol
* OCSCC1CCC=C1[SiH2]Cl, reaction energy 3 kcal/mol
* C=O.C=S.Cl[SiH2]C1=CCCC1, reaction energy 50 kcal/mol
* C=C1CCCC1(OCS)[SiH2]Cl, reaction energy 19 kcal/mol